[R]CS(N)(=O)=O ([1,3] hydrogen shift): calculated barriers for 38 substituents R (gas phase, no zero-point energy; lowest routes found; from a machine-learned potential)

R = difluoromethyl: NS(=O)(=O)CC(F)F → N=S(=O)(O)CC(F)F

| R | barrier (kcal/mol) | reaction energy (kcal/mol) |
|---|---|---|
| tert-butyl | 46.5 ± 0.6 | 24.7 ± 0.6 |
| isopropyl | 46.6 ± 0.6 | 25.0 ± 0.6 |
| dihydroxyboryl | 46.7 ± 0.6 | 21.1 ± 0.6 |
| cyclobutyl | 46.8 ± 0.6 | 25.5 ± 0.6 |
| ethyl | 47.0 ± 0.5 | 24.9 ± 0.5 |
| cyclopropyl | 47.1 ± 0.6 | 25.7 ± 0.6 |
| methyl | 47.1 ± 0.4 | 24.7 ± 0.4 |
| dimethylphosphino | 47.3 ± 0.6 | 23.4 ± 0.6 |
| 2-oxopropyl | 47.3 ± 0.6 | 24.8 ± 0.6 |
| H | 47.3 ± 0.4 | 24.7 ± 0.3 |
| chloromethyl | 47.5 ± 0.5 | 25.0 ± 0.5 |
| amino | 47.5 ± 0.4 | 24.7 ± 0.4 |
| aminomethyl | 47.6 ± 0.5 | 25.4 ± 0.5 |
| dimethylamino | 47.7 ± 0.6 | 23.4 ± 0.6 |
| formyl | 47.8 ± 0.5 | 24.4 ± 0.5 |
| difluoromethyl | 47.8 ± 0.6 | 26.0 ± 0.6 |
| ethynyl | 47.9 ± 0.5 | 25.1 ± 0.5 |
| trifluoromethyl | 47.9 ± 0.7 | 24.9 ± 0.6 |
| fluoromethyl | 47.9 ± 0.5 | 25.2 ± 0.5 |
| methoxymethyl | 48.0 ± 0.6 | 24.3 ± 0.6 |
| 4-chlorophenyl | 48.0 ± 0.8 | 25.5 ± 0.8 |
| acetamido | 48.1 ± 0.6 | 26.3 ± 0.6 |
| bromo | 48.1 ± 0.4 | 25.9 ± 0.4 |
| hydroxymethyl | 48.1 ± 0.5 | 24.3 ± 0.5 |
| 2-thienyl | 48.2 ± 0.7 | 24.9 ± 0.7 |
| 4-pyridyl | 48.2 ± 0.8 | 25.4 ± 0.8 |
| carbamoyl | 48.3 ± 0.6 | 25.1 ± 0.6 |
| fluoro | 48.4 ± 0.4 | 24.2 ± 0.4 |
| acetoxy | 48.4 ± 0.6 | 25.2 ± 0.6 |
| methoxy | 48.5 ± 0.5 | 24.5 ± 0.5 |
| hydroxy | 48.6 ± 0.4 | 26.1 ± 0.4 |
| methylthio | 48.6 ± 0.5 | 25.8 ± 0.5 |
| carboxy | 48.8 ± 0.6 | 23.7 ± 0.6 |
| trifluoromethoxy | 48.8 ± 0.7 | 25.8 ± 0.7 |
| cyano | 49.2 ± 0.5 | 25.4 ± 0.5 |
| benzyl | 49.3 ± 0.8 | 23.0 ± 0.8 |
| methylsulfinyl | 50.4 ± 0.6 | 28.1 ± 0.6 |
| nitro | 50.9 ± 0.6 | 26.9 ± 0.6 |